Easiest reactions found, calculated (gas phase, no zero-point energy; reactants and products apart; closed-shell steps only; from a machine-learned potential)

Start: C/C=N\C=N\N.OC1(Br)C=CO1

| product | barrier (kcal/mol) | reaction energy (kcal/mol) |
|---|---|---|
| C/C=N\[C@@H](N=N)[C@@H]1C[C@@](O)(Br)O1 | 23.5 ± 0.8 | -31.5 ± 0.8 |
| C/C=N\[C@@H](N=N)[C@H]1C[C@@](O)(Br)O1 | 26.2 ± 0.8 | -30.9 ± 0.8 |


Start: CC(F)N=C=C=CCl

| product | barrier (kcal/mol) | reaction energy (kcal/mol) |
|---|---|---|
| C=CF.N#C/C=C/Cl | 39.8 ± 0.6 | -10.7 ± 0.6 |
| C/C(F)=N\[C]/C=C/Cl | 54.8 ± 0.6 | +9.4 ± 0.6 |
| C=CN=C=C=CCl.F | 66.6 ± 0.6 | +16.4 ± 0.6 |


Start: CS(=O)(=O)C1COCO1

| product | barrier (kcal/mol) | reaction energy (kcal/mol) |
|---|---|---|
| C=S(=O)(O)C1COCO1 | 63.9 ± 0.6 | +47.3 ± 0.7 |
| CS(=O)(O)=C1COCO1 | 65.9 ± 0.6 | +54.4 ± 0.7 |
| CS1(=O)=COCOCO1 | 82.0 ± 0.6 | +55.4 ± 0.6 |
| C=C(OCO)S(C)(=O)=O | 88.4 ± 0.6 | +8.4 ± 0.6 |
| CS1(=O)(O)C2COC1O2 | 88.5 ± 0.7 | +69.2 ± 0.7 |
| CS(=O)(O)=CCOC=O | 90.9 ± 2.1 | +25.6 ± 0.7 |
| CS(=O)(=O)/C=C\OCO | 93.5 ± 0.6 | +10.3 ± 0.6 |


Start: CC(C)ON.NOOCC=O

| product | barrier (kcal/mol) | reaction energy (kcal/mol) |
|---|---|---|
| CC(C)(ON)C(O)COON | 74.6 ± 0.8 | -19.2 ± 0.8 |


Start: C1=C(C2CCC2)C1.S

| product | barrier (kcal/mol) | reaction energy (kcal/mol) |
|---|---|---|
| SC1(C2CCC2)CC1 | 37.0 ± 2.1 | -45.8 ± 0.6 |


Start: O=C(O)CC1=CC1.c1cc[nH]c1

| product | barrier (kcal/mol) | reaction energy (kcal/mol) |
|---|---|---|
| O=C(O)C[C@@]12C[C@@H]1[C@@H]1C=C[C@H]2N1 | 14.3 ± 0.8 | -23.3 ± 0.8 |
| O=C(CC1=CC1)OC1CC=CN1 | 32.5 ± 0.9 | +7.0 ± 0.8 |
| C1=CCN=C1.OC(O)=CC1=CC1 | 37.2 ± 0.8 | +30.3 ± 0.8 |
| O=C(O)CC1(C2C=CN=C2)CC1 | 41.9 ± 0.8 | -33.0 ± 0.8 |